Isomers, calculated energies in eV (electronic energies, gas phase; best shapes found; ±0.03 eV)

CSC(BN)C=C=O  0.00
CSC=C=C(O)BN  0.73
CSC1B(N)/C1=C\O  0.97
CSC(BN)C#CO  1.31

CC(=N)C(C)CC(C)C  0.00
C/C(N)=C(/C)CC(C)C  0.13
C=C([NH3+])[C-](C)CC(C)C  2.96
C[C-]1C[C@H](C)C[C@]1(C)[NH3+]  3.35

O/C=C\N=C1\CCSS1  0.00
O=C/C=N\C1CCSS1  0.55
C1C/C(=N/C2CO2)SS1  0.83
O=C=C/N=C/CCSS  0.99
O=CC/N=C\CC=S=S  1.29
C1=N[C-]2CCS[S+]2OC1  1.83

CC(C)CPCCl  0.00
CC(C)(C)PCCl  0.04
C=[PH](Cl)C(C)(C)C  0.27

C=C1C(=O)C[C@H](C)[C@H]1N  0.00
C=C1O[C@H](C)[C@@H](N)C1=C  0.70
C=CC(N)C(=C)C(=C)O  1.21
C=C(O)[C@]1(C)C=C[C@@H]1N  1.49
C=CC(N)C1=C(O)CC1  1.49

CN/N=C(/CN)C(C)=N  0.00
C/N=N/C(CN)=C(/C)N  0.06
CN[N-]/C(=C\N)C(C)=[NH2+]  1.24